Isomers, calculated energies in kcal/mol (electronic energies, gas phase; best shapes found)

| isomer | energy |
|---|---|
| CN1CCN=C1C1=CC1=O | 0.0 |
| CN1CCNC1=C=C=C=O | 13.8 ± 2.1 |
| C[NH+]1CCN=C1C#C[C-]=O | 50.3 ± 2.1 |

| isomer | energy |
|---|---|
| CC[C@H](C)C(=S)[C@H](C)F | 0.0 |
| CCC(C)/C(S)=C(/C)F | 1.4 ± 0.6 |
| C=C[C@H](C)[C@@H](S)[C@H](C)F | 5.3 ± 0.6 |

| isomer | energy |
|---|---|
| O=BCC(=C=O)C(F)=S | 0.0 |
| O=C1OBC=C1C(F)=S | 2.9 ± 0.6 |
| O=B/C=C(\C=O)C(F)=S | 10.0 ± 0.7 |
| O=C=C(C(F)=S)C1BO1 | 46.5 ± 0.6 |
| O=C1SC(F)=C1C1BO1 | 51.7 ± 0.6 |
| O=C=C(C#[S+])C1O[BH-]1F | 54.3 ± 0.7 |

| isomer | energy |
|---|---|
| CC1N[C]C=NC[SiH2]1 | 0.0 |
| CC1NC2=[N+]([CH-][SiH2]1)C2 | 24.1 ± 0.6 |
| CC1NC2=CN2C[SiH2]1 | 25.4 ± 0.6 |